Isomers by computed energy, kcal/mol (gas phase, electronic energies; best shapes found; machine-learned potential, ±0.7 kcal/mol)

| isomer | energy |
|---|---|
| C=C1CC(C)=C/C(=C\F)C1 | 0 |
| C=C1CC(=C)CC(=CF)C1 | 6 |
| C=C1CCC(=C)/C(=C\F)C1 | 7 |
| C=C1CCC=C/C(=C\F)C1 | 8 |
| C=C1C/C(=C/F)[C@H]2C[C@H]2C1 | 14 |
| C=C1C[C@@H]2[C@H]3[C@@H]2[C@@]3(CF)C1 | 32 |
| C=C(C)C/C(=C/F)C1C=C1 | 59 |